Computed reactions and their energies (gas phase, electronic energies; products apart; closed-shell steps only; from a machine-learned potential, ±0.5 kcal/mol)

reactant: CN(N)[C:4]#C[NH+:3]1[BH2-][CH:1]1[CH3:2]
product: CN(N)[CH:4]=C=[NH+:3][BH2-][CH:1]=[CH2:2]
bonds: broken C1–N3, C2–H5; formed C4–H5
reaction energy: -11.1 kcal/mol

reactant: CC1[BH2-][NH+:1]1C#C[N:2](C)[NH2:3]
product: CC1[BH2-][N+:1]1=C=C=[N:2]C.[NH3:3]
bonds: broken N1–H4, N2–N3; formed N3–H4
reaction energy: -1.8 kcal/mol

reactant: CN(N)[C:4]#C[NH+:3]1C([CH3:2])[BH2-:1]1
product: CN(N)[C@H:4]1[C][NH:3][C@H]([BH2:1])[CH2:2]1
bonds: broken B1–N3, C2–H5; formed C2–C4, C4–H5
reaction energy: -0.4 kcal/mol


reactant: CCOC[CH2:1][CH2:2][Br:3]
product: CCOC[CH:1]=[CH2:2].[BrH:3]
bonds: broken C1–H4, C2–Br3; formed Br3–H4
reaction energy: 22.8 kcal/mol

reactant: C[CH2:1]OCC[CH2:2][Br:3]
product: C[CH:1](OCC[CH3:2])[Br:3]
bonds: broken C1–H4, C2–Br3; formed C1–Br3, C2–H4
reaction energy: -5.5 kcal/mol

reactant: CC[O:1][CH2:2][CH2:3]CBr
product: BrC[CH:3]=[CH2:2].CC[OH:1]
bonds: broken O1–C2, C3–H4; formed O1–H4
reaction energy: 17.6 kcal/mol

reactant: BrCCC[O:3][CH2:2][CH3:1]
product: BrCCC[OH:3].[CH2:1]=[CH2:2]
bonds: broken C1–H4, C2–O3; formed O3–H4
reaction energy: 18.6 kcal/mol